Computed reactions and their energies (gas phase, electronic energies; relative to separate molecules; products apart, ions in contact; closed-shell steps only)

**C=C1OCCOC1(C)OC**

| product | reaction energy (kcal/mol) | kind |
|---|---|---|
| C=O.CC1=C(C)OCCO1 | 9.5 ± 0.4 | loss of formaldehyde |
| C=COC(C)(OC)C(C)=O | -3.7 ± 0.4 |  |
| CO/C(C)=C(/C)OCC=O | 9.5 ± 0.4 |  |
| C=C(OC)C(=C)OCCO | 9.4 ± 0.4 |  |
| C=C(OCCOC)C(C)=O | 2.1 ± 0.4 |  |
| C=COC(C)(OC)C(=C)O | 6.6 ± 0.4 |  |
| C#CC(C)(OC)OCCO | 27.5 ± 0.4 |  |
| C=COC(=C)C(C)(O)OC | 7.5 ± 0.4 |  |
| CO[C@]1(C)O[C@H]2CO[C@]21C | 14.3 ± 0.4 |  |

---

**CC(C)[C@H](N)C[C@@H](P)Br**

| product | reaction energy (kcal/mol) | kind |
|---|---|---|
| Br.CC(C)C(N)CC=P | 18.4 ± 0.7 | loss of hydrogen bromide |
| CCC.N=CCC(P)Br | 20.6 ± 0.6 |  |
| CC(C)C=N.CC(P)Br | 17.6 ± 0.6 |  |

---

**C/C(=N\S)NO/C(N)=C(\O)F**

| product | reaction energy (kcal/mol) | kind |
|---|---|---|
| CC(=N)NS.NC(=O)C(=O)F | -61.1 ± 0.8 |  |
| CC(=N)N(S)C(O)(F)C(N)=O | -68.9 ± 0.8 | [3,3] sigmatropic shift |
| CC(=N)N=[SH+].N/C([O-])=C(/O)F | -5.5 ± 2.1 | dissociation |
| C/C(=N\S)NOC(N)=C=O.F | 22.4 ± 0.8 | loss of hydrogen fluoride |

---

**O=C1NC=C(Br)C1F**

| product | reaction energy (kcal/mol) | kind |
|---|---|---|
| N=C/C(Br)=C\C(=O)F | 8.8 ± 0.6 |  |
| OC1=NC=C(Br)C1F | 12.5 ± 0.6 | [1,3] hydrogen shift |
| N=C/C(Br)=C(/F)C=O | 25.6 ± 0.6 |  |
| O=C1NC(Br)C=C1F | -7.3 ± 0.6 |  |
| Oc1[nH]cc(Br)c1F | 7.9 ± 0.6 | [1,3] hydrogen shift |
| O=C1N=C[C@H](Br)[C@H]1F | 4.7 ± 0.6 |  |

---

**CC(C)(Cl)C1(C)CC1**

| product | reaction energy (kcal/mol) | kind |
|---|---|---|
| C=C(C)C1(C)CC1.Cl | 19.9 ± 0.6 | loss of hydrogen chloride |
| CC(C)Cl.CC1=CC1 | 48.4 ± 0.6 |  |

---

**CCOC1(F)CNOC=N1**

| product | reaction energy (kcal/mol) | kind |
|---|---|---|
| C=N.CCO/C(F)=N\C=O | -5.6 ± 0.7 | retro-[4+2] cycloaddition |
| C=N.CCO/C(F)=N/C=O | -9.4 ± 0.7 | retro-[4+2] cycloaddition |
| CCOC1=CNOC=N1.F | 27.2 ± 0.7 | loss of hydrogen fluoride |
| CCOC(F)(C=N)/N=C\O | -27.2 ± 0.7 |  |
| CCOC(F)(C=N)NC=O | -34.0 ± 0.7 |  |
| CC=O.FC1=NCONC1 | 18.1 ± 0.7 | loss of acetaldehyde |

---

**Fc1cnc(Cl)[nH]1**

| product | reaction energy (kcal/mol) | kind |
|---|---|---|
| FC1=NC(Cl)N=C1 | 9.2 ± 0.5 | [1,5] hydrogen shift |
| FC1C=NC(Cl)=N1 | 14.0 ± 0.5 | [1,5] hydrogen shift |

---

**OC/C=N/OCO**

| product | reaction energy (kcal/mol) | kind |
|---|---|---|
| C=O.OC/C=N/O | 17.7 ± 0.5 | loss of formaldehyde |
| C=O.O=NCCO | 33.3 ± 0.5 | loss of formaldehyde |

---

**CON(N)C(C)N**

| product | reaction energy (kcal/mol) | kind |
|---|---|---|
| CC(N)N=N.CO | -12.3 ± 0.5 | loss of methanol |
| C/C(N)=N\N.CO | -22.7 ± 0.5 | loss of methanol |

---

**C=C1CCC(C)C/C1=N\CN**

| product | reaction energy (kcal/mol) | kind |
|---|---|---|
| C=C1CCC(C)CC1=N.C=N | 17.6 ± 0.8 |  |

---

**C=C1CO[C@H]2B[C@H]2C1**

| product | reaction energy (kcal/mol) | kind |
|---|---|---|
| BC1C=CC(=C)CO1 | -20.6 ± 0.6 |  |
| C=C1CBC(C=O)C1 | -47.0 ± 0.6 |  |
| BC1=CCC(=C)CO1 | -28.4 ± 0.6 |  |
| BC1=COCC(=C)C1 | -34.1 ± 0.6 |  |
| C[C@@]12CO[C@H]3B1[C@H]3C2 | 4.7 ± 0.6 |  |

---

**CC1=C(O)SC1.N=C=C1COC1**

| product | reaction energy (kcal/mol) | kind |
|---|---|---|
| CC1=CSC1(O)C1(C=N)COC1 | -39.8 ± 0.8 | addition |